Ring opening, calculated (gas phase, electronic energies; closed-shell steps only; ±0.02 eV)

(barrier, reaction energy; eV)
CC1(F)S/C1=C\N | C/C(F)=C(\[S-])C=[NH2+] | 0.69 | -0.15
ONC1(O)CC=N1 | C=C/N=C(/O)NO | 1.35 | -0.52
OCC#CCN1NN1 | [NH-]/[NH+]=N\CC#CCO | 1.59 | -1.07
CC1(N)CSC1=C=O | CC(=[NH2+])CSC#C[O-] | 1.65 | 0.99
CN1C[C@@]1(C)[C@@H]1NO1 | CN1CC1(C)/C=[NH+]/[O-] | 2.01 | -0.23
CC1=NC(C#CF)=C(C)CC1 | C=C(C)/N=C(/C#CF)C(=C)C | 2.37 | 1.22